Computed reactant, transition state and product (gas phase, no zero-point energy; from a machine-learned potential, ±0.4 kcal/mol)

C=CCOC/C=C/C(=C)C → C=CCOCC1C=C(C)C1 (ring closure (ring of 4))

Start (Å)
C 1.813 -4.627 -0.889
C 1.483 -3.648 -0.050
C 0.183 -2.921 -0.105
O 0.442 -1.533 -0.196
C -0.758 -0.784 -0.187
C -0.428 0.656 -0.373
C -0.858 1.620 0.447
C -0.597 3.056 0.267
C -0.385 3.846 1.526
C -0.572 3.626 -0.944
H 1.143 -4.929 -1.683
H 2.753 -5.151 -0.805
H 2.166 -3.345 0.735
H -0.406 -3.260 -0.965
H -0.402 -3.123 0.802
H -1.298 -0.935 0.755
H -1.406 -1.132 -1.002
H 0.188 0.904 -1.229
H -1.415 1.336 1.336
H -1.274 3.803 2.159
H -0.173 4.890 1.305
H 0.443 3.436 2.105
H -0.355 4.678 -1.061
H -0.778 3.052 -1.836

Saddle point (Å), 42.8 kcal/mol above the start
C 1.732 -4.422 -1.655
C 1.432 -3.592 -0.659
C 0.197 -2.756 -0.619
O 0.566 -1.421 -0.337
C -0.562 -0.598 -0.120
C -0.108 0.783 0.225
C -0.645 1.514 1.329
C -0.689 2.815 0.894
C -0.672 4.095 1.670
C -0.646 2.690 -0.530
H 1.089 -4.516 -2.519
H 2.623 -5.032 -1.628
H 2.089 -3.499 0.197
H -0.341 -2.817 -1.572
H -0.475 -3.120 0.169
H -1.176 -0.997 0.700
H -1.196 -0.587 -1.017
H 0.891 1.020 -0.108
H -0.984 1.083 2.264
H -1.616 4.235 2.198
H -0.544 4.947 1.004
H 0.125 4.109 2.412
H -0.131 3.420 -1.155
H -1.448 2.166 -1.027

Product (Å), +6.0 kcal/mol from the start
C 1.296 -4.550 -0.864
C 0.915 -3.509 -0.129
C -0.038 -2.467 -0.606
O 0.535 -1.193 -0.393
C -0.343 -0.155 -0.773
C 0.311 1.166 -0.462
C 0.451 1.510 1.005
C -0.380 2.562 0.944
C -0.886 3.562 1.918
C -0.648 2.396 -0.540
H 0.943 -4.678 -1.878
H 1.968 -5.301 -0.473
H 1.286 -3.384 0.882
H -0.263 -2.615 -1.669
H -0.983 -2.535 -0.053
H -1.287 -0.239 -0.219
H -0.572 -0.229 -1.845
H 1.223 1.276 -1.049
H 1.020 1.054 1.804
H -1.975 3.537 1.967
H -0.600 4.572 1.619
H -0.489 3.373 2.913
H -0.296 3.209 -1.177
H -1.678 2.154 -0.809

Changing bonds at start, saddle and product (Å; atoms numbered as listed): C6-C10 3.03, 2.12, 1.56